Calculated reactions, lowest barriers found (gas phase, electronic energies; products in contact; from a machine-learned potential)

Start: C[C@H](Br)C[C@@]([O-])(O)OO

| product | reaction energy (kcal/mol) | barrier (kcal/mol) | kind |
|---|---|---|---|
| CC(CC(=O)O)OO.[Br-] | -26.8 ± 0.8 | 20.4 ± 0.7 | loss of bromide |
| C=CC.O=C(O)OO.[Br-] | -8.9 ± 0.7 | 24.0 ± 0.7 |  |
| O=C([O-])O.[CH2+]C(C)Br.[OH-] | 8.3 ± 2.1 | 31.1 ± 0.6 |  |